Calculated start, saddle point and product (electronic energies, gas phase; ±0.03 eV)

CC1=CO[C@@H](Cl)C(=C=S)[C@H]1N → C/C(C=N)=C/OC(Cl)C#CS

Start (Å)
C -2.2 -0.0 1.2
C -0.7 -0.1 0.8
C 0.1 -0.8 1.6
O 1.5 -1.0 1.3
C 1.9 -0.7 0.0
Cl 1.5 -2.2 -1.0
C 1.2 0.5 -0.6
C 2.0 1.5 -1.1
S 2.8 2.6 -1.7
C -0.3 0.6 -0.5
N -1.0 0.0 -1.6
H -2.4 -0.5 2.1
H -2.8 -0.4 0.4
H -2.4 1.0 1.3
H -0.1 -1.3 2.5
H 3.0 -0.7 0.0
H -0.6 1.6 -0.4
H -0.7 0.5 -2.5
H -0.7 -0.9 -1.8

Saddle point (Å), 1.76 eV above the start
C -2.0 -0.9 -0.1
C -0.8 -0.3 0.5
C 0.1 -1.0 1.2
O 1.2 -0.4 1.7
C 2.3 -0.4 0.8
Cl 2.9 -2.1 0.7
C 1.9 0.1 -0.5
C 1.4 0.3 -1.5
S 0.4 0.7 -2.9
C -0.6 1.2 0.3
N -1.1 1.8 -0.7
H -2.1 -2.0 0.2
H -1.9 -0.9 -1.2
H -3.0 -0.4 0.1
H -0.0 -2.0 1.4
H 3.1 0.2 1.3
H -0.1 1.7 1.1
H -0.8 2.8 -0.7
H -0.7 1.3 -1.8

Product (Å), 1.46 eV from the start
C -2.1 -0.9 0.1
C -0.9 -0.2 0.6
C 0.1 -0.9 1.2
O 1.3 -0.3 1.6
C 2.4 -0.5 0.8
Cl 2.9 -2.2 0.7
C 2.0 -0.0 -0.6
C 1.6 0.4 -1.6
S 0.9 0.9 -3.1
C -0.7 1.2 0.4
N -1.5 1.8 -0.5
H -2.1 -2.0 0.3
H -2.3 -0.8 -0.9
H -3.0 -0.5 0.6
H 0.0 -2.0 1.4
H 3.2 0.1 1.2
H 0.0 1.7 0.9
H -1.3 2.8 -0.5
H -0.3 1.2 -2.5

Changing bonds at start, saddle and product (Å; atoms numbered as listed): C7–C10 1.52, 2.89, 3.17; N11–H19 1.01, 1.31, 2.46; S9–H19 5.00, 1.61, 1.35